Calculated reactions, lowest barriers found (gas phase, electronic energies; reactants and products apart; closed-shell steps only; machine-learned potential, ±0.03 eV)

reaction, reaction energy, barrier (eV)
C=N/C(C)=C(\N)C(S)OC >> C=N[C@H](C)[C@]1(N)S[C@@H]1OC  0.06  1.74
C=N/C(C)=C(\N)C(S)OC >> C=N/C(C)=C(\N)C=S.CO  0.61  1.88
CSC/C(=N\O)OC(F)(F)F >> C=C(NO)OC(F)(F)F.C=S  1.73  2.36
CSC/C(=N\O)OC(F)(F)F >> C=C(N=O)OC(F)(F)F.CS  1.76  2.39
CSC/C(=N\O)OC(F)(F)F >> CSC/C(=[NH+]\[O-])OC(F)(F)F  0.74  2.57
CSC/C(=N\O)OC(F)(F)F >> CSCC(N=O)OC(F)(F)F  0.79  3.45
O/N=C(\COC(F)(F)F)C1CCC1 >> C=C(N=O)C1CCC1.OC(F)(F)F  1.17  2.21
O/N=C(\COC(F)(F)F)C1CCC1 >> [O-]/[NH+]=C(\COC(F)(F)F)C1CCC1  0.47  2.58
O/N=C(\COC(F)(F)F)C1CCC1 >> O=NC(COC(F)(F)F)C1CCC1  0.72  3.51
C[O+]1[BH2-]CC(C)(S)C1 >> C[BH2-][O+](C)CC(C)=S  0.77  2.90
C[O+]1[BH2-]CC(C)(S)C1 >> CC(=S)C[BH2-][O+](C)C  0.46  3.67
C=C=CPC.C=CC1(N)OS1 >> CPC#CCCCC1(N)OS1  -1.27  1.34
C=C=CPC.C=CC1(N)OS1 >> CPC#CC[C@H](C)[C@]1(N)OS1  -1.36  1.38
CC(=O)O/C(CS)=N/O >> CC(=O)SC/C(O)=N\O  -0.11  2.08
CC(=O)O/C(CS)=N/O >> C=C(N=O)OC(C)=O.S  1.51  2.23
CC(=O)O/C(CS)=N/O >> C=C=O.O/N=C(/O)CS  1.32  2.57
CC(=O)O/C(CS)=N/O >> CC(=O)OC1(NO)CS1  0.51  2.70
CC(=O)O/C(CS)=N/O >> C=C(O)O/C(CS)=N/O  1.00  3.38
CC(=O)O/C(CS)=N/O >> C.O=C1O/C(=N/O)CS1  0.07  3.75